Isomers by computed energy, kcal/mol (gas phase, no zero-point energy; best shapes found; machine-learned potential)

| isomer | energy |
|---|---|
| Nc1nc(O)ncc1-c1ccc(Cl)cc1 | 0.0 |
| Nc1nc(=O)[nH]cc1-c1ccc(Cl)cc1 | 1.1 ± 1.1 |
| Nc1[nH]c(=O)ncc1-c1ccc(Cl)cc1 | 8.1 ± 1.1 |
| N=C1N=C([O-])[NH+]=CC1c1ccc(Cl)cc1 | 45.8 ± 1.1 |

| isomer | energy |
|---|---|
| O=C(Cl)/C=C/N=C=S | 0.0 |
| S=C1N=C/C(=C\Cl)O1 | 14.9 ± 0.6 |
| O=C1[C@H](Cl)[C@H]1N=C=S | 42.6 ± 0.6 |
| [O-]C(/C=N\C#[S+])=C\Cl | 52.7 ± 2.1 |
| N#CSOC1=CC1Cl | 79.1 ± 0.6 |

| isomer | energy |
|---|---|
| C=C=C1C(C)CSP1CO | 0.0 |
| CC#CC(C)CS/P=C\O | 13.8 ± 0.7 |
| C=CCSP(C#CC)CO | 20.6 ± 0.7 |

| isomer | energy |
|---|---|
| CC[Si]1(C)SC1=C=C(C)C | 0.0 |
| C=C(C)C(=C=S)[SiH](C)CC | 0.8 ± 0.7 |
| C=C(C)C#CS[SiH](C)CC | 4.1 ± 0.7 |

| isomer | energy |
|---|---|
| CSC(N)(F)CC(C)C | 0.0 |
| CSCC(N)(F)C(C)C | 0.2 ± 0.6 |
| CS[C@H](N)[C@@H](F)C(C)C | 4.8 ± 0.6 |
| CS[C@@H](F)[C@H](N)C(C)C | 6.7 ± 0.6 |

| isomer | energy |
|---|---|
| CC(C)[C@H]1CO[C@H](N)S1 | 0.0 |
| C[C@H]1CO[C@H](N)S[C@H]1C | 1.1 ± 0.6 |
| CC(C)C(CN)SC=O | 1.6 ± 0.7 |
| CC(C)C(CO)SC=N | 8.6 ± 0.6 |
| CC(C)C(S)COC=N | 9.6 ± 0.6 |
| CC(C)=CCOC(N)S | 21.1 ± 0.6 |